Isomers by computed energy, kcal/mol (electronic energies, gas phase; best shapes found; ±0.7 kcal/mol)

isomer,energy
CCC1=C(SC)C1Cl,0
CCC1(Cl)C=C1SC,2
CC/C(Cl)=C\[C]SC,14

---

isomer,energy
CC(C)(C)[SiH](F)OCCF,0
CC(C)(C)[SiH](O)CC(F)F,26
CC(F)(F)O[SiH2]C(C)(C)C,31
CC(C)(C)[SiH2]OC(F)CF,50
CC(C)(C)[SiH2]OCC(F)F,50

---

isomer,energy
CO/N=C/c1ccc(C(F)(F)F)cc1,0
C/[N+]([O-])=C\c1ccc(C(F)(F)F)cc1,6
CN(O)[C]c1ccc(C(F)(F)F)cc1,31
C=[N+](O)[CH-]c1ccc(C(F)(F)F)cc1,34
C[N+]1(c2ccc(C(F)(F)F)cc2)[CH-]O1,74

---

isomer,energy
N=C(N)C(=O)CCC=C=O,0
C=CC(=O)OC(=C)C(=N)N,1
C=CC(=O)OC1(C)NC1=N,27
C=CC12NC(N)=C(CO1)O2,56

---

isomer,energy
C=C(NS)C(F)OC,0
CO/C=C(/CF)NS,9
C[NH+](S)/C(=C\[O-])CF,21

---

isomer,energy
C/[N+]([O-])=C/[Si](C)(C)C,0
CO/N=C\[Si](C)(C)C,2
[CH]N(C)O[Si](C)(C)C,11
[CH2-]/[N+](O)=C/[Si](C)(C)C,34